Computed activation energies (electronic energies, gas phase; relative to separate molecules; closed-shell steps only; from a machine-learned potential)

CC(C)(C)CC(S)[CH2:3][N:1](C)[OH:2]>>CC(C)(C)CC(S)/[CH:3]=[N:1]/C.[OH2:2]
broken N1–O2, C3–H4; formed O2–H4
barrier 265 ± 3 kJ/mol

CN(O)[CH2:1][CH:2](S)[CH2:3]C(C)(C)C>>CC(C)(C)[CH3:3].CN(O)/[CH:1]=[CH:2]/S
broken C1–H4, C2–C3; formed C3–H4
barrier 488 ± 3 kJ/mol

C=C(C)[C@H](C)NC1=[N:1][C@H:2]1[SH:3]>>C=C(C)C(C)NC(=[NH:1])[CH:2]=[S:3]
broken N1–C2, S3–H4; formed N1–H4
barrier 160 ± 3 kJ/mol

CC(=[CH2:1])[C@H:2](C)[NH:3]C1=[N:4][C@H]1S>>C/C([CH2:1][N:4]1C(=[NH:3])C1S)=[CH:2]\C
broken C2–N3; formed C1–N4
barrier 182 ± 3 kJ/mol

C=C(C)[C@H](C)[NH:1][C:2]1=N[C@H:3]1S>>C=C(C)C(C)[N:1]=[C:2]=N[CH2:3]S
broken N1–H4, C2–C3; formed C3–H4
barrier 310 ± 3 kJ/mol

N[C@H:1]1C=N[C@:2]12CCS2>>N/[CH:1]=C/N=[C:2]1/CCS1
broken C1–C2
barrier 106 ± 2 kJ/mol

N[C@H:1]1C=N[C@:2]12CCS2>>N/[CH:1]=C\N=[C:2]1/CCS1
broken C1–C2
barrier 153 ± 2 kJ/mol

N[C@H]1[CH:1]=N[C@:2]12CC[S:3]2>>N[C@H]1[C@@H:1]2N=[C:2]1CC[S:3]2
broken C2–S3; formed C1–S3
barrier 220 ± 2 kJ/mol

N[C@H]1C=N[C@:1]12[CH2:2][CH2:3][S:4]2>>NC1C=N[C:1]1=[S:4].[CH2:2]=[CH2:3]
broken C1–C2, C3–S4
barrier 254 ± 9 kJ/mol

N[C@H]1C=[N:1][C@@:2]12SC[CH2:3]2>>NC(C=[NH:1])[C:2]1=[CH:3]CS1
broken N1–C2, C3–H4; formed N1–H4
barrier 306 ± 2 kJ/mol

C[C:2](NO)=[S:3].C[Si](C)(NS)[OH:1]>>C[Si](C)(NS)[O:1][S:3][CH:2](C)NO
broken O1–H4; formed O1–S3, H4–C2
barrier 311 ± 3 kJ/mol

C[C:2](NO)=[S:3].C[Si](C)(O)[NH:1]S>>C[Si](C)(O)[N:1](S)[S:3][CH:2](C)NO
broken N1–H4; formed N1–S3, H4–C2
barrier 318 ± 3 kJ/mol

C1[C@H]2C(=[NH:1])[NH:2][C@@H]12.CC(O)O[N:4]=[CH2:3]>>C[C@@H](O)O[NH:4][CH2:3][NH:1]C1=[N:2][C@H]2C[C@@H]12
broken N2–H5; formed N1–C3, H5–N4
barrier 130 ± 4 kJ/mol

C/C(=[CH:1]\S)[CH:2](C=O)[CH2:3][SH:4]>>C/C([CH2:1]S)=[CH:2]\C=O.[CH2:3]=[S:4]
broken C2–C3, S4–H5; formed C1–H5
barrier 181 ± 3 kJ/mol

C/C(=C\S)C(C[SH:3])[CH:1]=[O:2]>>C/C(=C\S)[C@H]1C[S:3][C@@H:1]1[OH:2]
broken S3–H4; formed C1–S3, O2–H4
barrier 207 ± 3 kJ/mol

C/[C:1](=C\[SH:2])C(C=O)CS>>C[C@@H:1](C=[S:2])[C@H](C=O)CS
broken S2–H3; formed C1–H3
barrier 222 ± 3 kJ/mol

SCC(/C([CH3:1])=[CH:2]/S)[CH:3]=[O:4]>>SC[C@@H]1C(=[CH2:1])[C@H:2](S)[O:4][CH2:3]1
broken C1–H5; formed C2–O4, C3–H5
barrier 325 ± 9 kJ/mol

C/[CH:3]=[CH:4]/C(F)Cl.NOC1=[CH:1]C[PH:2]1>>C[C@@H:3]([C@H:1]1C[P:2]=C1ON)[CH2:4][C@@H](F)Cl
broken P2–H5; formed C1–C3, H5–C4
barrier 88 ± 4 kJ/mol

C/[CH:3]=[CH:4]/C(F)Cl.NOC1=[CH:1]C[PH:2]1>>C[CH2:3][C@@H:4]([C@@H](F)Cl)[C@H:1]1C[P:2]=C1ON
broken P2–H5; formed C1–C4, H5–C3
barrier 92 ± 4 kJ/mol

FC(Cl)/[CH:4]=C/[CH3:3].NO[C:1]1=[CH:2]CP1>>NO[C@@:1]1([C@@H:4](C=[CH2:3])[C@@H](F)Cl)PC[CH2:2]1
broken C3–H5; formed C1–C4, C2–H5
barrier 147 ± 4 kJ/mol

C/[CH:3]=C/[CH:4](F)Cl.NO[C:1]1=[CH:2]CP1>>C[C@H:3](/C=[C:4](/F)Cl)[C@@:1]1(ON)PC[CH2:2]1
broken C4–H5; formed C1–C3, C2–H5
barrier 168 ± 4 kJ/mol

C[C@H]1[C@@H](C)[NH:1][CH2:2][S:3]1>>C[C@@H]([C@@H](C)[N:1]=[CH2:2])[SH:3]
broken N1–H4, C2–S3; formed S3–H4
barrier 215 ± 2 kJ/mol

C[C@H]1NC[S:1][C@H:2]1[CH3:3]>>CC(NC[SH:1])[CH:2]=[CH2:3]
broken S1–C2, C3–H4; formed S1–H4
barrier 298 ± 2 kJ/mol

C[C@@H]1SC[NH:3][C@@H:2]1[CH3:1]>>CC(SC[NH2:3])[CH:2]=[CH2:1]
broken C1–H4, C2–N3; formed N3–H4
barrier 313 ± 2 kJ/mol

C[C@H:1]1NC[S:2][C@H:3]1C>>C/[C:1](NC[SH:2])=[CH:3]/C
broken C1–H4, S2–C3; formed S2–H4
barrier 322 ± 9 kJ/mol

C[C@H]1[NH:1]CS[C@H:2]1C>>CC1[NH2+:1]CS[C-:2]1C
broken C2–H3; formed N1–H3
barrier 330 ± 2 kJ/mol

C[C@H]1NC[S:1][C@H:2]1[CH3:3]>>CC1NC[S:1][CH2:3][CH2:2]1
broken S1–C2, C3–H4; formed S1–C3, C2–H4
barrier 399 ± 2 kJ/mol